Computed reactions and their energies (gas phase, no zero-point energy; reactants and products apart; closed-shell steps only; from a machine-learned potential)

product, reaction energy (kJ/mol)

[CH2+]/C(C)=C\C(C)C
C=C(C)C[C+](C)C	-27 ± 1
C=C(C)CC[CH+]C	42 ± 1

C[C@@]12B[C@@H]1O2.NCC1C=C1Br
CC12C3[O+]1[B-]32C1C(Br)C1CN	-214 ± 3

CC1=C(C)C(C)(O)C1=S
CC(=C=S)/C(C)=C(\C)O	26 ± 3
CC(=C=S)/C(C)=C(/C)O	22 ± 3
C[C@@H]1C(=S)[C@@]2(C)O[C@@]12C	76 ± 3
C=C1C(=S)C(C)=C1C.O	66 ± 3

B[C@@H]1N[C@H]1C=C=S
[BH2-]=CN/C=C/C#[S+]	-26 ± 2
[BH2-]=CN/C=C\C#[S+]	-29 ± 2
[BH2-]1C=[NH+]C=C[C]S1	-37 ± 2
BN1CC1C=C=S	-96 ± 2
B[C@@H]1[NH2+][C@H]1C#C[S-]	143 ± 2
B[C@@H]1N[C@H]1C#CS	61 ± 2

CCCCNC(N)ON
CCCCNC=N.NO	34 ± 3
CCCC/N=C\ON.N	65 ± 3

CC(=S)C(C)(N)CN=N
C[C@]1(N)C[C@@]1(C)S.N#N	-182 ± 3
C=NNS/C(C)=C(/C)N	23 ± 3
C=C1SNNCC1(C)N	2 ± 3
C=NN.CC(=N)C(C)=S	53 ± 3

CCNC(C)[B-]1(C#N)[NH2+]S1
CCNC(C)SB(N)C#N	-146 ± 3
CCNC(C)[BH-](C#N)[NH+]=S	155 ± 9
CCNC(C)[B-]1(C#[NH+])NS1	166 ± 3

CC1COC(C)(C)O1
C=C(C)OCC(C)O	65 ± 1
C=CCOC(C)(C)O	57 ± 1
CC(C)=O.CC(C)=O	13 ± 1

CC[C@@H](N)[C@@](O)(F)CO
CCC(N)C(=O)CO.F	44 ± 3
CCC(N)/C(O)=C/O.F	69 ± 3
CC/C(N)=C(\O)CO.F	85 ± 3
C/C=C/C(O)(F)CO.N	77 ± 3
CCC(N)/C(F)=C/O.O	103 ± 3
CCC(N)/C(F)=C\O.O	90 ± 3
CC/C(N)=C(/F)CO.O	87 ± 3

CCSN(C=N)C1=NC1
CCS/N=C/NCC#N	-149 ± 3
CC=S.N=C/N=C1\CN1	76 ± 3
CC=S.N/C=N\C1=NC1	31 ± 3
C#N.CCS/N=C1/CN1	55 ± 3
CCS.N=C/N=C1C=N/1	106 ± 3

C/C(C[SiH2]Br)=C(/F)S
CC(C[SiH2]Br)C(F)=S	-27 ± 2
CC(=C=S)C[SiH2]Br.F	56 ± 2

CPC(C)(C#CN)CCS
CP[C@@]1(C)CCS[C@@H]1[C]N	-18 ± 3
CP[C@@]1(C)CCS[C@H]1[C]N	-26 ± 3
CP1[C@@H]([C]N)[C@@]1(C)CCS	36 ± 3
CPC1=C(C)CCSC1N	-145 ± 3
CPC(C)(C=C=N)CCS	-43 ± 3
C=CC(C)(C#CN)PC.S	82 ± 3